Calculated relative energies of isomers, kJ/mol (gas phase, no zero-point energy; best shapes found; machine-learned potential, ±2 kJ/mol)

CCOC(C)=P  0
CC(=P)CCO  6
C/C(P)=C\CO  17
CC1(P)CCO1  46
CC1=[PH2]OCC1  79

N=C1CCN(CO)C1  0
CN1COC2(CN2)C1  107
OCN1C[C-]2C[NH+]2C1  304
CN(CO)CC1=CN1  313

Cc1ccc(CC(=O)O)cc1  0
Cc1ccc(C=C(O)O)cc1  90
CC1=CC=C2CC(=O)OC2C1  103

COC(CS)NC=O  0
CO[C@H]1CS[C@@H](O)N1  29
COC(N)CSC=O  36
NC(CS)OCC=O  61
COC(N)COC=S  91